Loss of methanethiol: 5 computed examples (gas phase, electronic energies; products apart; closed-shell steps only)

reaction energy, barrier in kcal/mol
COC(N)(O)SC → COC(N)=O.CS: -12.0 ± 0.5, 26.5 ± 0.5
COC(N)(O)SC → COC(=N)O.CS: 5.8 ± 0.5, 39.6 ± 0.5
C#CC(O)(SC)/C(N=O)=N/N → C#CC(=O)/C(N=O)=N/N.CS: 13.8 ± 2.1, 46.8 ± 2.1
CS[C@]1(C)C[C@@H](O)N1 → C=C1CC(O)N1.CS: 23.2 ± 0.6, 51.3 ± 0.6
CO[C@H](C)[C@H](C)CCS → C=C(C)C(C)OC.CS: 20.7 ± 0.6, 87.4 ± 2.1